[1,4] hydrogen shift: 6 computed examples (electronic energies, gas phase; closed-shell steps only; ±2 kJ/mol)

(barrier; kJ/mol)
N=C1OCC1(O)C=O>>[NH2+]=C1OCC1([O-])C=O  171
C=C(C(S)CF)N(P)COC>>COC/[N+]([PH-])=C(/C)C(S)CF  147
N=C1CCCCC1=S>>[NH2+]=C1CCCC=C1[S-]  287
CC(C)(Cl)C1=CCN1O>>CC(C)(Cl)C1=[N+]([O-])CC1  283
CC#CN(C)N>>C/C=[C-]/[N+](C)=N  250
CO/C=C/N>>[CH2-]/[O+]=C/CN  343